Calculated reactions (electronic energies, gas phase)

C[Si@@]1(O)C[C@@H]1S

| product | barrier (eV) |
|---|---|
| C=CS.C[Si-]=[OH+] | 2.04 ± 0.09 |
| C[C@@H]1S[Si@]1(C)O | 2.35 ± 0.02 |
| CC(S)[Si](C)=O | 2.36 ± 0.02 |

C=C=CC(C)BC

| product | barrier (eV) |
|---|---|
| C=C(BC)/C=C/C | 0.33 ± 0.02 |
| BC.C=C=C=CC | 1.74 ± 0.02 |
| C=C(C)[C@@H]1B[C@H]1C | 1.78 ± 0.02 |